Loss of ethylene, calculated (gas phase, no zero-point energy; products apart; closed-shell steps only; from a machine-learned potential)

barrier, reaction energy in kcal/mol
CCO/C=C(/C)O → C=C.CC(O)C=O: 47.5 ± 0.3, +13.1 ± 0.3
CCCC(=S)C(CC)CC → C=C.CC/C=C(\S)CCC: 51.1 ± 0.7, +28.3 ± 0.7
CCC(C)=C=C(F)F → C=C.CC#CC(F)F: 54.0 ± 0.6, +21.7 ± 0.6
C#CC1=CC(N=O)N1CC → C#CC1=NC(N=O)C1.C=C: 54.5 ± 0.7, +17.1 ± 0.7
CCN(CN)C1=C(F)CN1 → C=C.NC/N=C1\NCC1F: 56.6 ± 0.8, +5.4 ± 0.7
C=C[C@@H](CC)N1C[C@@H]1C → C/C=C/N1CC1C.C=C: 60.5 ± 0.6, +26.2 ± 0.6
BC[Si](N)(Br)/C(=C/O)CCC → BC[Si](N)(Br)C(=C)CO.C=C: 66.6 ± 0.8, +33.4 ± 0.8
CCCO/C(C)=C(\C)OCC → C=C.CCCO/C(C)=C(\C)O: 68.5 ± 0.5, +16.9 ± 0.5
CCO[C@@](O)(S)[C@H](N)O → C=C.NC(O)C(O)(O)S: 71.2 ± 0.6, +18.1 ± 0.6
CCO/C=C(/C)O → C/C(O)=C/O.C=C: 72.8 ± 0.3, +18.5 ± 0.3
CC(C#CBr)CCCl → C=C.CC=C=C(Cl)Br: 75.0 ± 2.1, +25.2 ± 0.6
CCN(CN)C1=C(F)CN1 → C=C.NCNC1=C(F)CN1: 78.3 ± 0.7, +23.6 ± 0.7